Computed activation energies (gas phase, electronic energies; relative to separate molecules)

reaction, barrier (kcal/mol)
C=CC[C@@]1(C)OCO[C@@H]1O -> C=CCC(C)(C=O)OCO | 45 ± 1
C=CC[C@@]1(C)OCO[C@@H]1O -> C=CCC(C)(O)C=O.C=O | 55 ± 1
C=CC[C@@]1(C)OCO[C@@H]1O -> C=C1OCOC1O.C=CC | 64 ± 1
C=CC[C@@]1(C)OCO[C@@H]1O -> C=C/C=C(/C)C(O)OCO | 65 ± 1
C=CC[C@@]1(C)OCO[C@@H]1O -> C=CCC(=C)C(O)OCO | 68 ± 1
C=CC[C@@]1(C)OCO[C@@H]1O -> C[C@@]12CCCO[C@H]1OCO2 | 79 ± 1
C=CC[C@@]1(C)OCO[C@@H]1O -> C=CCC(C)OCOC=O | 87 ± 1
C=CC[C@@]1(C)OCO[C@@H]1O -> C[C@H]1C[C@@]2(C)OCO[C@@]12O | 96 ± 1
C=CP1CC1=O.C=NC(=S)OC -> CO/C(S)=N/C/C=C\P1CC1=O | 24 ± 1
C=CP1CC1=O.C=NC(=S)OC -> C=C(S/C(=N\C)OC)P1CC1=O | 42 ± 1
CC=C=C(C)F.CNOC=C=O -> CNO[C@@H]1C(=O)/C(=C(\C)F)[C@@H]1C | 9 ± 1
C/C(P)=C/C=O.CC1C=CO1 -> C[C@@H]1O[C@H]2OC=C[C@@](C)(P)[C@H]21 | 22 ± 1
C/C(P)=C/C=O.CC1C=CO1 -> C=C(P)[C@@H](C=O)[C@H]1C[C@@H](C)O1 | 31 ± 1
C/C(P)=C/C=O.CC1C=CO1 -> CC1=C[C@@H]([C@@H](C=O)[C@@H](C)P)O1 | 35 ± 1
C/C(P)=C/C=O.CC1C=CO1 -> C/C(=C/C=O)P[C@@H]1CO[C@H]1C | 53 ± 2